Lowest calculated barriers found (gas phase, no zero-point energy; reactants and products apart; machine-learned potential, ±1.8 kJ/mol)

**BO.OCF**
  [OH2+][BH2-]OCF   barrier 43 kJ/mol; energy change -48 kJ/mol
  OBOCF.[H][H]   barrier 96 kJ/mol; energy change -125 kJ/mol
  BOCO.F   barrier 167 kJ/mol; energy change -11 kJ/mol


**BO.NCO**
  NCOBO.[H][H]   barrier 110 kJ/mol; energy change -108 kJ/mol
  NC(O)BO.[H][H]   barrier 182 kJ/mol; energy change 15 kJ/mol


**BO.OCO**
  OCO[BH2-][OH2+]   barrier 59 kJ/mol; energy change -32 kJ/mol
  OBOCO.[H][H]   barrier 114 kJ/mol; energy change -114 kJ/mol
  OBC(O)O.[H][H]   barrier 196 kJ/mol; energy change 27 kJ/mol
  CO.OBO   barrier 209 kJ/mol; energy change -178 kJ/mol


**BO.CC(=O)CCO**
  CC(CCO)OBO   barrier 70 kJ/mol; energy change -199 kJ/mol
  BOC(C)(O)CCO   barrier 166 kJ/mol; energy change -18 kJ/mol


**BO.OCB(O)O**
  OCB(O)O[BH2-][OH2+]   barrier 66 kJ/mol; energy change -1 kJ/mol
  BOB(O)CO.O   barrier 109 kJ/mol; energy change 24 kJ/mol
  OBOB(O)CO.[H][H]   barrier 126 kJ/mol; energy change -103 kJ/mol
  BOB(O)O.CO   barrier 211 kJ/mol; energy change -86 kJ/mol


**BO.CC(C)(C)CO**
  CC(C)(C)C(O)BO.[H][H]   barrier 201 kJ/mol; energy change 18 kJ/mol
  CC(C)(CO)C[BH2-][OH2+]   barrier 221 kJ/mol; energy change 98 kJ/mol


**BO.OCCCO**
  OBOCCCO.[H][H]   barrier 99 kJ/mol; energy change -111 kJ/mol
  BOCCCO.O   barrier 294 kJ/mol; energy change -5 kJ/mol
  BOCO.CCO   barrier 397 kJ/mol; energy change 26 kJ/mol


**BO.C=CCO**
  OBCCCO   barrier 55 kJ/mol; energy change -149 kJ/mol
  OCC1C[BH2-][OH+]1   barrier 152 kJ/mol; energy change 61 kJ/mol
  BOC(C)CO   barrier 213 kJ/mol; energy change -81 kJ/mol
  BOCCCO   barrier 237 kJ/mol; energy change -64 kJ/mol